Calculated reactions, lowest barriers found (electronic energies, gas phase; relative to separate molecules; products apart, ions in contact; closed-shell steps only; from a machine-learned potential)

product, barrier, reaction energy (kJ/mol)

C/C=N/C#CC[C@H]1C[C@@H]1N
C/C=N/C#CC/C=C(\C)N	291 ± 9	-48 ± 3
C/C=N\[C][C@]12C[C@H](N)[C@H]1C2	314 ± 3	+60 ± 3
C/C=N/C#C/C=C/C(C)N	343 ± 9	-44 ± 3
C/C=N/C#CCC(C)C=N	360 ± 3	-51 ± 3

C#CC1=C(O)SCC1
C=C=C1CCSC1=O	130 ± 2	-63 ± 2
C#CC1(C(O)=S)CC1	258 ± 9	+58 ± 2
C#CC(=C=O)CCS	259 ± 2	+70 ± 2
C#C/C(=C/C)C(O)=S	289 ± 2	+36 ± 2
C#CC(C=C)C(O)=S	294 ± 3	+60 ± 2

CC#C/C(C)=C(/C)CCN
CC=C=C(C)/C(C)=C\CN	226 ± 3	+10 ± 3
CC#C[C@H](C)[C@]1(C)CCN1	306 ± 3	+37 ± 3

CC(=O)C(C)ON(O)CO
CC(=O)C(C)O.O=NCO	182 ± 3	-21 ± 3
C/C([O-])=C(\C)O.O=[NH+]CO	205 ± 3	+25 ± 9
C/C(O)=C(/C)ON(O)CO	316 ± 3	+51 ± 3
C=C(O)C(C)ON(O)CO	323 ± 3	+63 ± 3

CC([SiH3])(P)S.NC1=CON1CCl
C[C@](P)(S)[SiH2][C@@H]1ON(CCl)[C@H]1N	170 ± 4	-138 ± 4

C[C@H]1O[C@@]2(F)C[C@H]2O[SiH2]1
CC[Si@H]1O[C@@H]2C[C@]2(F)O1	221 ± 3	-166 ± 3
C[C@H]1OC2=C[C@H]2O[SiH2]1.F	303 ± 3	+170 ± 3
C=C1O[SiH2][C@@H](C)O[C@H]1F	322 ± 3	-55 ± 3
CC(OC1(F)C=C1)[SiH2]O	328 ± 3	+103 ± 3
C[C@@H](O)[SiH2]O[C@@H]1C=C1F	341 ± 3	+168 ± 3

C#CCC1(C)CSOO1
C#CCC(C)=O.C=S=O	20 ± 3	-148 ± 3

C[SiH2]C#COCN
C=N.C[SiH2]C=C=O	71 ± 2	-36 ± 2

C/N=C(/Cl)OCl.NCC(N)=C=O
CN(C(=O)Cl)C(=O)C(=N)CN.Cl	13 ± 4	-378 ± 4

O=C(Cl)SC=S.OC(O)C1NO1
Cl.O=C(SC=S)N1OC1C(O)O	57 ± 4	-9 ± 4
O=C(Cl)S[C@H](S)O[C@H](O)[C@@H]1NO1	161 ± 4	-39 ± 4

O=CC1OCS1.OC/C=C/CO
OC[C@H]1O/C=C/OCS[C@@H]1CO	175 ± 4	-36 ± 4

N=C(O)OC=S
N=C=O.O=CS	80 ± 2	-34 ± 2
O=C(O)NC=S	126 ± 2	-130 ± 2
N#CO.O=CS	141 ± 2	+69 ± 2
NC(=O)OC=S	160 ± 2	-86 ± 2
N=C=O.OC=S	189 ± 2	-30 ± 2